Lowest calculated barriers found (gas phase, no zero-point energy; products apart; ±0.6 kcal/mol)

{
  "reactant": "COC(Cl)(C#N)CPC",
  "reactions_kcal_mol": [
    {
      "product": "CO/C(C#N)=C\\PC.Cl",
      "barrier": 41.3,
      "reaction_energy": 13.7,
      "type": "loss of hydrogen chloride"
    },
    {
      "product": "COC(C#N)(CCl)PC",
      "barrier": 60.0,
      "reaction_energy": 3.4
    },
    {
      "product": "C=C(Cl)C#N.COPC",
      "barrier": 64.4,
      "reaction_energy": 13.0
    },
    {
      "product": "C=PC.COC(Cl)=C=N",
      "barrier": 65.5,
      "reaction_energy": 58.1
    },
    {
      "product": "C=O.CPCC(Cl)=C=N",
      "barrier": 66.7,
      "reaction_energy": 38.5,
      "type": "loss of formaldehyde"
    },
    {
      "product": "CCl.CPCC(=O)C#N",
      "barrier": 73.8,
      "reaction_energy": 4.9,
      "type": "loss of chloromethane"
    }
  ]
}